Lowest calculated barriers found (gas phase, no zero-point energy; reactants and products apart; machine-learned potential)

COC(Br)(CS)C(=S)Cl

| product | barrier (kJ/mol) | reaction energy (kJ/mol) |
|---|---|---|
| COC1(Br)CSC1=S.Cl | 151 ± 3 | 6 ± 3 |
| CO[C@]1(Br)CS[C@]1(S)Cl | 169 ± 3 | 8 ± 3 |
| C=O.SC/C(Br)=C(\S)Cl | 200 ± 3 | 62 ± 3 |
| CBr.O=C(CS)C(=S)Cl | 274 ± 3 | 7 ± 3 |

---

C=C=CCOC.O

| product | barrier (kJ/mol) | reaction energy (kJ/mol) |
|---|---|---|
| C=C(O)CCOC | 212 ± 1 | -135 ± 1 |
| COC/C=C(\C)O | 224 ± 1 | -127 ± 1 |
| COC/C=C(/C)O | 229 ± 1 | -144 ± 1 |
| C=CC(O)COC | 232 ± 1 | -107 ± 1 |
| COC/C=C/CO | 246 ± 1 | -92 ± 1 |
| COC/C=C\CO | 250 ± 1 | -90 ± 1 |

---

C=C=C[SiH3].c1c[nH]cn1

| product | barrier (kJ/mol) | reaction energy (kJ/mol) |
|---|---|---|
| C=C1[C@H]([SiH3])[C@H]2N=C[C@@H]1N2 | 102 ± 3 | -55 ± 3 |
| C=C=C[SiH2]C1N=CCN1 | 180 ± 3 | 4 ± 3 |
| C=C(C[SiH3])C1C=NC=N1 | 195 ± 3 | -70 ± 3 |
| [SiH3]/C=C\CC1C=NC=N1 | 214 ± 3 | -65 ± 3 |